Calculated reactions (gas phase, no zero-point energy; closed-shell steps only)

NC(Cl)CO

| product | barrier (kcal/mol) |
|---|---|
| [Cl-].[NH2+]=CCO | 25 ± 1 |
| Cl.N=CCO | 27 ± 1 |
| NC(O)CCl | 53 ± 1 |
| C=C(N)Cl.O | 79 ± 1 |
| ClC1CO1.N | 89 ± 1 |
| NC(Cl)C=O.[H][H] | 96 ± 1 |

OCC(Cl)B(O)O

| product | barrier (kcal/mol) |
|---|---|
| C=CCl.OB(O)O | 44 ± 1 |
| O.OB1OCC1Cl | 45 ± 1 |
| C=C(Cl)B(O)O.O | 64 ± 1 |
| OB(O)C(O)CCl | 65 ± 1 |
| O=BO.OCCCl | 79 ± 1 |
| C=O.OB(O)CCl | 95 ± 1 |

C=C(C)C(Cl)CO

| product | barrier (kcal/mol) |
|---|---|
| C=O.CC(C)=CCl | 45 ± 1 |
| C=C(C)/C=C/O.Cl | 55 ± 1 |
| C=C(C)CC=O.Cl | 56 ± 1 |
| CC1(C)OCC1Cl | 67 ± 1 |
| C=C(C)C(=C)Cl.O | 74 ± 1 |

OCC(Cl)Cc1ccccc1

| product | barrier (kcal/mol) |
|---|---|
| Cl.OC/C=C/c1ccccc1 | 51 ± 1 |
| C=C(Cl)Cc1ccccc1.O | 75 ± 1 |
| O[C@H]1[C@H](Cl)CC2=CCC=C[C@H]21 | 99 ± 2 |
| C=O.ClCCc1ccccc1 | 99 ± 1 |

CP(C)C(Cl)CO

| product | barrier (kcal/mol) |
|---|---|
| CP(C)CC=O.Cl | 57 ± 1 |
| CP(C)/C=C/O.Cl | 59 ± 1 |
| CC(CO)P(C)Cl | 60 ± 1 |
| C=C(Cl)P(C)C.O | 68 ± 1 |
| CP(C)C(Cl)C=O.[H][H] | 93 ± 1 |
| CP(C)CC(O)Cl | 95 ± 1 |
| C=O.CP(C)CCl | 97 ± 1 |
| CP(C)OCCCl | 99 ± 1 |
| C.C/P=C(/Cl)CO | 100 ± 1 |

CN(C)C(Cl)CO

| product | barrier (kcal/mol) |
|---|---|
| CN(C)/C=C/O.Cl | 28 ± 1 |
| C=C(Cl)N(C)C.O | 77 ± 1 |
| CNC.ClC1CO1 | 86 ± 1 |
| CN(C)C(Cl)C=O.[H][H] | 96 ± 1 |
| C=O.CN(C)CCl | 98 ± 1 |

COC(=O)C(Cl)CO

| product | barrier (kcal/mol) |
|---|---|
| C=O.CO/C(O)=C\Cl | 49 ± 1 |
| CO[C@]1(O)OC[C@@H]1Cl | 57 ± 1 |
| CO.O=C1OCC1Cl | 61 ± 1 |
| COC(=O)/C=C\O.Cl | 64 ± 1 |
| C=C(Cl)C(=O)OC.O | 65 ± 1 |
| COC(=O)/C=C/O.Cl | 66 ± 1 |
| CO/C(O)=C(\Cl)CO | 72 ± 1 |
| CO.O=C=C(Cl)CO | 82 ± 1 |
| C=O.COC(=O)CCl | 98 ± 1 |